Calculated reaction energies (gas phase, no zero-point energy; reactants and products apart; closed-shell steps only; ±0.6 kcal/mol)

{
  "reactant": "CCC1(F)NO1.ONC#CCl",
  "reactions_kcal_mol": [
    {
      "product": "CCC(=O)F.N=C(Cl)[C]NO",
      "reaction_energy": -69
    }
  ]
}

* * *

{
  "reactant": "CS/C=C/C(O)C(C)=O",
  "reactions_kcal_mol": [
    {
      "product": "C=C=O.CSC/C=C/O",
      "reaction_energy": 29,
      "type": "loss of ketene"
    },
    {
      "product": "C=C=O.CSC/C=C\\O",
      "reaction_energy": 26,
      "type": "loss of ketene"
    },
    {
      "product": "C=CSC.CC(=O)C=O",
      "reaction_energy": 20
    },
    {
      "product": "CC=O.CS/C=C/C=O",
      "reaction_energy": 15,
      "type": "loss of acetaldehyde"
    }
  ]
}